Calculated reactions, lowest barriers found (gas phase, electronic energies; reactants and products apart; closed-shell steps only)

{"reactant": "CNC/C(CO)=C(\\C)Br", "reactions_kcal_mol": [{"product": "C=C(Br)C(=C)CO.CN", "barrier": 48.8, "reaction_energy": 19.3, "error": 0.6, "type": "loss of methylamine"}, {"product": "C=C(CO)C(C)Br.C=N", "barrier": 56.3, "reaction_energy": 16.2, "error": 0.7}, {"product": "Br.C=C=C(CO)CNC", "barrier": 62.1, "reaction_energy": 33.2, "error": 0.7, "type": "loss of hydrogen bromide"}, {"product": "CNC[C@@]1([C@@H](C)Br)CO1", "barrier": 73.4, "reaction_energy": 9.0, "error": 0.6}, {"product": "C=O.CNC/C=C(\\C)Br", "barrier": 90.4, "reaction_energy": 21.5, "error": 0.7, "type": "loss of formaldehyde"}]}
{"reactant": "C=C[C@@]1(N=S)NCC[C@@]1(C)F", "reactions_kcal_mol": [{"product": "C=CC1(N=S)NCC=C1C.F", "barrier": 59.7, "reaction_energy": 12.8, "error": 2.1, "type": "loss of hydrogen fluoride"}, {"product": "C=[C-][C@@]1(N=S)[NH2+]CC[C@@]1(C)F", "barrier": 61.6, "reaction_energy": 43.0, "error": 2.2, "type": "[1,3] hydrogen shift"}]}
{"reactant": "C=C=CCC(C)(C)C(C)(N)O", "reactions_kcal_mol": [{"product": "C=C=CCC(C)(C)C(C)=O.N", "barrier": 39.9, "reaction_energy": 4.6, "error": 0.8, "type": "loss of ammonia"}, {"product": "C=C[C@@H]1CC(C)(C)[C@](C)(N)O1", "barrier": 57.1, "reaction_energy": -23.8, "error": 0.8}, {"product": "C.C=C=CCC(C)(C)C(N)=O", "barrier": 75.5, "reaction_energy": -7.5, "error": 0.8, "type": "loss of methane"}, {"product": "C=C=CCC(C)C.CC(N)=O", "barrier": 76.8, "reaction_energy": -3.8, "error": 0.8}, {"product": "C.C=C=CCC(C)(C)C(=N)O", "barrier": 94.7, "reaction_energy": 4.5, "error": 0.8, "type": "loss of methane"}]}
{"reactant": "C[C@@H](S)N[C@H](O)CO", "reactions_kcal_mol": [{"product": "C[C@@H]([S-])[NH2+][C@H](O)CO", "barrier": 32.6, "reaction_energy": 14.1, "error": 0.6, "type": "[1,3] hydrogen shift"}, {"product": "C/C=N\\C(O)CO.S", "barrier": 45.1, "reaction_energy": 17.6, "error": 0.6, "type": "loss of hydrogen sulfide"}, {"product": "C[C@@H](S)N[C@H]1CO1.O", "barrier": 47.6, "reaction_energy": 27.8, "error": 0.6, "type": "loss of water"}, {"product": "CC(S)/N=C/CO.O", "barrier": 61.4, "reaction_energy": 13.3, "error": 0.6, "type": "loss of water"}, {"product": "C.OCC(O)NC=S", "barrier": 86.8, "reaction_energy": 5.3, "error": 2.1, "type": "loss of methane"}]}
{"reactant": "C=C(C)[C@@H](C)[C@](C)(O)S", "reactions_kcal_mol": [{"product": "C=C(C)C(C)C(C)=S.O", "barrier": 37.0, "reaction_energy": 11.9, "error": 0.6, "type": "loss of water"}, {"product": "CC(=O)S.CC=C(C)C", "barrier": 40.6, "reaction_energy": 4.2, "error": 0.6}, {"product": "C=C(C)C(C)C(C)=O.S", "barrier": 45.9, "reaction_energy": 7.1, "error": 0.7, "type": "loss of hydrogen sulfide"}, {"product": "C=C(C)/C(C)=C(\\C)O.S", "barrier": 55.9, "reaction_energy": 17.4, "error": 0.6, "type": "loss of hydrogen sulfide"}, {"product": "C[C@@H]1[C@@H](C)CS[C@@]1(C)O", "barrier": 63.1, "reaction_energy": -19.0, "error": 0.6}, {"product": "C=C(C)/C(C)=C(/C)S.O", "barrier": 69.1, "reaction_energy": 12.8, "error": 0.6, "type": "loss of water"}, {"product": "C.C=C(C)C(C)C(O)=S", "barrier": 86.6, "reaction_energy": 5.3, "error": 2.1, "type": "loss of methane"}]}
{"reactant": "C[C@@H]1SN[C@@H]1O.ClC12C=C1C2", "reactions_kcal_mol": [{"product": "C[C@@H]1SN([C@@H]2C=C(Cl)C2)[C@@H]1O", "barrier": 15.1, "reaction_energy": -68.0, "error": 0.9}]}
{"reactant": "CC(=O)/C(C)=N/N=N/N", "reactions_kcal_mol": [{"product": "C=C(/N=N\\NN)C(C)=O", "barrier": 43.6, "reaction_energy": 19.1, "error": 0.6, "type": "[1,5] hydrogen shift"}]}
{"reactant": "BC(=C)C(N=C(C)C)OC", "reactions_kcal_mol": [{"product": "[BH3-]C(=C)/C(N=C(C)C)=[O+]/C", "barrier": 28.5, "reaction_energy": 21.0, "error": 0.7, "type": "[1,3] hydrogen shift"}, {"product": "B/C(C)=C/N=C(C)C.C=O", "barrier": 38.1, "reaction_energy": 5.2, "error": 0.7, "type": "loss of formaldehyde"}, {"product": "C=[O+][BH2-]C(=C)/C=N/C(C)C", "barrier": 45.4, "reaction_energy": -5.5, "error": 0.7}]}